Computed reactions, easiest found (gas phase, no zero-point energy; relative to separate molecules; products apart, ions in contact; closed-shell steps only; machine-learned potential)

CCC(CC)=NC(C)O
* C/C=N/C(=C/C)CC.O, barrier 2.38 ± 0.03 eV; reaction energy 0.59 ± 0.03 eV
* C/C=C(/CC)NC(C)O, barrier 3.14 ± 0.03 eV; reaction energy 0.17 ± 0.03 eV
* C=CO.CCC(=N)CC, barrier 3.24 ± 0.03 eV; reaction energy 0.86 ± 0.03 eV
* C.C=C(CC)/N=C(\C)O, barrier 3.44 ± 0.03 eV; reaction energy 0.25 ± 0.03 eV

* * *

C=NC(O)(O)Cl.NSC1=CC1
* C=N[C@](O)(Cl)O[C@H]1C[C@@H]1SN, barrier 2.03 ± 0.03 eV; reaction energy -1.60 ± 0.03 eV

* * *

C=NC(O)OCC=N
* C/N=C/O.N=CC=O, barrier 1.68 ± 0.02 eV; reaction energy 0.05 ± 0.02 eV
* C=N.N=CCOC=O, barrier 1.86 ± 0.02 eV; reaction energy 0.09 ± 0.02 eV
* C/N=C\O.N=CC=O, barrier 1.87 ± 0.02 eV; reaction energy 0.20 ± 0.02 eV
* C=NC=O.N=CCO, barrier 1.88 ± 0.02 eV; reaction energy 0.32 ± 0.02 eV
* C=CN.C=NC(=O)O, barrier 2.47 ± 0.03 eV; reaction energy -0.49 ± 0.02 eV
* OC1=NCNCCO1, barrier 2.72 ± 0.02 eV; reaction energy -0.98 ± 0.02 eV
* C=N[C@H]1OC[C@H](N)O1, barrier 2.89 ± 0.02 eV; reaction energy -0.46 ± 0.02 eV
* CN1C(=N)COC1O, barrier 3.11 ± 0.03 eV; reaction energy -1.23 ± 0.02 eV

* * *

CC(O)/C=C/F
* C=C/C=C/F.O, barrier 3.01 ± 0.02 eV; reaction energy 0.49 ± 0.02 eV
* C/C(O)=C\CF, barrier 3.14 ± 0.02 eV; reaction energy -0.22 ± 0.02 eV
* C[C@H]1O[C@@H]1CF, barrier 3.29 ± 0.02 eV; reaction energy 0.45 ± 0.02 eV
* CC=C=CF.O, barrier 3.34 ± 0.02 eV; reaction energy 1.22 ± 0.02 eV
* C#CC(C)O.F, barrier 3.40 ± 0.02 eV; reaction energy 1.13 ± 0.02 eV

* * *

C/C=C1\NCSS1
* C=N/C(=C\C)SS, barrier 1.93 ± 0.09 eV; reaction energy 0.58 ± 0.02 eV
* CCC(=S)NC=S, barrier 3.26 ± 0.02 eV; reaction energy -0.32 ± 0.02 eV

* * *

C/C=C\N/C(C)=C/CC
* CC[C]N/C(C)=C/CC, barrier 2.74 ± 0.03 eV; reaction energy 1.34 ± 0.03 eV
* C.C=CC(=C)N/C=C\C, barrier 3.34 ± 0.09 eV; reaction energy 0.78 ± 0.03 eV
* C=C([CH-]CC)[NH2+]/C=C\C, barrier 3.36 ± 0.03 eV; reaction energy 2.82 ± 0.03 eV

* * *

C=CNN(BOCO)CN
* C=CNN(BO)CN.C=O, barrier 2.18 ± 0.03 eV; reaction energy 0.78 ± 0.03 eV
* CC=N.N/C=N/BOCO, barrier 2.26 ± 0.03 eV; reaction energy -0.67 ± 0.03 eV
* CC=N.N/C=N\BOCO, barrier 2.47 ± 0.03 eV; reaction energy -0.55 ± 0.03 eV
* C=CNNBOCO.C=N, barrier 3.42 ± 0.03 eV; reaction energy 0.98 ± 0.03 eV
* [CH-]=C[NH2+]N(BOCO)CN, barrier 3.45 ± 0.03 eV; reaction energy 3.27 ± 0.03 eV

* * *

C=CC(=C)C(Cl)CCC
* CCCC(Cl)C1=CCC1, barrier 2.07 ± 0.03 eV; reaction energy 0.34 ± 0.03 eV
* C=C[C@]1(C)[C@@H](C)C[C@H]1Cl, barrier 2.63 ± 0.09 eV; reaction energy 0.08 ± 0.03 eV
* C=C[C@@]1(C)[C@@H](CC)[C@H]1Cl, barrier 3.19 ± 0.09 eV; reaction energy 0.37 ± 0.03 eV
* C=C[C@]1(C)CCC[C@H]1Cl, barrier 4.31 ± 0.03 eV; reaction energy -0.60 ± 0.03 eV
* C=C1CC[C@H](CC)[C@H]1Cl, barrier 4.36 ± 0.03 eV; reaction energy -0.67 ± 0.03 eV

* * *

O=C=C1COC1(F)OC=O
* O=COC(=O)C1=C(F)OC1, barrier 1.05 ± 0.03 eV; reaction energy -0.13 ± 0.03 eV
* C=C(C(=O)F)C(=O)OC=O, barrier 1.66 ± 0.03 eV; reaction energy -1.55 ± 0.03 eV
* C=C=C=O.O=COC(=O)F, barrier 1.93 ± 0.03 eV; reaction energy 0.63 ± 0.03 eV
* O=COC1=C(C(=O)F)CO1, barrier 1.98 ± 0.03 eV; reaction energy -0.37 ± 0.03 eV
* O=C=C(C=O)COC(=O)F, barrier 2.01 ± 0.03 eV; reaction energy -1.17 ± 0.03 eV
* O=C=O.O=CC1=C(F)OC1, barrier 2.21 ± 0.03 eV; reaction energy -0.57 ± 0.03 eV
* C=O.O=C=C=C(F)OC=O, barrier 2.73 ± 0.03 eV; reaction energy 1.33 ± 0.03 eV
* O=COC#CCOC(=O)F, barrier 2.74 ± 0.03 eV; reaction energy 0.29 ± 0.03 eV
* O=COC1(F)OC=C1C=O, barrier 3.63 ± 0.03 eV; reaction energy 0.23 ± 0.03 eV

* * *

C[C@]12CC=C1[C@H](O)ONS2
* CC12CC=C1C(O)OS2=N, barrier 1.51 ± 0.09 eV; reaction energy -0.35 ± 0.03 eV
* C=CC1=C(C)SNOC1O, barrier 1.55 ± 0.03 eV; reaction energy -0.59 ± 0.03 eV
* CC1=C(C(O)ON=S)CC1, barrier 1.92 ± 0.03 eV; reaction energy 0.46 ± 0.03 eV
* CC1(SN=O)CC/C1=C/O, barrier 1.94 ± 0.03 eV; reaction energy 0.02 ± 0.03 eV
* CC1(SNOC=O)C=CC1, barrier 3.62 ± 0.03 eV; reaction energy -0.14 ± 0.03 eV
* C[C@]12CC[C@]13[C@H](O)ON3S2, barrier 3.63 ± 0.03 eV; reaction energy 0.56 ± 0.03 eV

* * *

C/N=C/CN=O.S=C/N=C\Br
* C/N=C/CN1OC(Br)N=CS1, barrier 0.77 ± 0.03 eV; reaction energy -1.13 ± 0.03 eV
* C/N=C/C=N/OC(S)/N=C\Br, barrier 0.97 ± 0.03 eV; reaction energy -1.43 ± 0.03 eV

* * *

C1NC2CN1N2.CC=C=CN=S
* C/C=C(\C=[NH+]\[S-])N1C2CN1CN2, barrier 0.33 ± 0.04 eV; reaction energy -2.16 ± 0.04 eV
* C/C=C/C=N/SN1CN2CC1N2, barrier 1.07 ± 0.04 eV; reaction energy -2.07 ± 0.04 eV
* CC=C=CN=[SH+].[NH-]N1CC=NC1, barrier 1.10 ± 0.09 eV; reaction energy -0.38 ± 0.09 eV
* CC=C=C[N-][SH+]C1NC2CN1N2, barrier 1.82 ± 0.09 eV; reaction energy 0.20 ± 0.04 eV